Calculated reactions, lowest barriers found (electronic energies, gas phase; products apart; closed-shell steps only; ±0.5 kcal/mol)

Reactions of C=C(CC)[C@H](C)C[C@H](C)O

| product | barrier (kcal/mol) | reaction energy (kcal/mol) | kind |
|---|---|---|---|
| C=CCC(C)C(=C)CC.O | 69 | 15 | loss of water |
| CC[C@H]1CO[C@@H](C)C[C@H]1C | 71 | -13 |  |
| C=C(CC)C(C)C.CC=O | 90 | 13 | loss of acetaldehyde |
| CC[C@H]1CC[C@H](O)C[C@H]1C | 105 | -19 |  |